[R]COC(=O)OC with hydrogen fluoride: calculated barriers against R (gas phase, no zero-point energy; relative to separate molecules; lowest routes found; ±0.7 kcal/mol)

R = trifluoromethoxy: COC(=O)OCOC(F)(F)F.F → CO.O=C(F)OCOC(F)(F)F

barrier, kcal/mol
COC(=O)OCCF.F → CO.O=C(F)OCCF: 44.6
COC(=O)OCC1CCC1.F → CO.O=C(F)OCC1CCC1: 44.6
COC(=O)OCO.F → CO.O=C(F)OCO: 48.2
COC(=O)OCC=O.F → CO.O=CCOC(=O)F: 45.0
C#CCCOC(=O)OC.F → C#CCCOC(=O)F.CO: 45.2
C=CCCOC(=O)OC.F → C=CCCOC(=O)F.CO: 44.2
COC(=O)OCCl.F → CO.O=C(F)OCCl: 45.4
COC(=O)OCS(C)=O.F → CO.CS(=O)COC(=O)F: 46.3
COC(=O)OCC(F)F.F → CO.O=C(F)OCC(F)F: 45.4
COC(=O)OCC1CO1.F → CO.O=C(F)OCC1CO1: 44.5
COCCOC(=O)OC.F → CO.COCCOC(=O)F: 46.2
COC(=O)OCC(=O)O.F → CO.O=C(O)COC(=O)F: 46.2
COC(=O)OCCC(=O)O.F → CO.O=C(O)CCOC(=O)F: 45.6
COC(=O)OCOC(F)(F)F.F → CO.O=C(F)OCOC(F)(F)F: 47.2
COC(=O)OCCCl.F → CO.O=C(F)OCCCl: 44.4